[4+2] cycloaddition, calculated (gas phase, electronic energies; relative to separate molecules)

reaction energy in kJ/mol
- O=C/C=C/C(F)(F)F.c1cc[nH]c1 → FC(F)(F)[C@H]1C=CO[C@@H]2NC=C[C@@H]21: -46 ± 4
- C=CC=C.CO/C=C/C=O → C=C[C@H]1COC=C[C@@H]1OC: -75 ± 2
- O=C/C=C/F.c1ccncc1 → O=C[C@H]1C2C=CN(C=C2)[C@@H]1F: +55 ± 3
- C#CC(=N)Br.C=NC(=O)O → C=NC1(O)NC(Br)=C=CO1: +74 ± 3
- O=C/C=C/Br.c1ccncc1 → Br[C@H]1C=CO[C@H]2C=CC=N[C@@H]12: +20 ± 3
- O=C/C=C\Cl.c1ccoc1 → O=C[C@H]1[C@@H](Cl)[C@@H]2C=C[C@H]1O2: -45 ± 3
- C=CC(=C)C.NC/C=C\C=O → CC1=CC[C@H](CN)[C@H](C=O)C1: -185 ± 3
- C=COC.CC(=O)/C=C/C=O → CO[C@H]1C[C@@H](C(C)=O)C=CO1: -124 ± 2
- C=P.CC/C=C/C=O → CCC1C=COCP1: -107 ± 2
- O=C/C=C/[SiH3].c1ccoc1 → [SiH3][C@H]1C=CO[C@H]2OC=C[C@H]21: -41 ± 3